Easiest reactions found, calculated (electronic energies, gas phase; reactants and products apart; closed-shell steps only; machine-learned potential)

C=C/C=C/CO.C=CC=C
1. C=C[C@@H]1CC=C[C@H](CO)C1; activation energy 0.97 ± 0.02 eV; reaction energy -1.70 ± 0.02 eV  ([4+2] cycloaddition)
2. C=C[C@@H](C)[C@@H](C=C)/C=C\O; activation energy 1.59 ± 0.02 eV; reaction energy -0.91 ± 0.02 eV  (addition)
3. C=C[C@@H](C)[C@@H](C=C)/C=C/O; activation energy 1.68 ± 0.02 eV; reaction energy -0.85 ± 0.02 eV  (addition)
4. C=CC(=C)C(/C=C\C)CO; activation energy 1.93 ± 0.09 eV; reaction energy -0.90 ± 0.02 eV  (addition)
5. C=C=CCC(C)/C=C/CO; activation energy 2.08 ± 0.02 eV; reaction energy -0.35 ± 0.02 eV  (addition)

Br.C=C(C)O
1. CC(C)(O)Br; activation energy 0.62 ± 0.02 eV; reaction energy -0.91 ± 0.02 eV  (addition)
2. CC(O)CBr; activation energy 1.94 ± 0.02 eV; reaction energy -0.72 ± 0.02 eV  (addition)

C=C/C=C\C(F)F.C=CC=C
1. C=C[C@@H]1CC=CC[C@@H]1C(F)F; activation energy 1.00 ± 0.03 eV; reaction energy -1.82 ± 0.03 eV  ([4+2] cycloaddition)
2. C=C[C@@H]1CCC=C[C@H]1C(F)F; activation energy 1.10 ± 0.03 eV; reaction energy -1.86 ± 0.03 eV  ([4+2] cycloaddition)

C=C/C=C/F.F
1. CC(F)/C=C/F; activation energy 2.02 ± 0.02 eV; reaction energy -0.52 ± 0.02 eV  (addition)
2. C=CCC(F)F; activation energy 2.11 ± 0.02 eV; reaction energy -0.80 ± 0.02 eV  (addition)
3. F/C=C/CCF; activation energy 2.29 ± 0.02 eV; reaction energy -0.39 ± 0.02 eV  (addition)
4. C=CC(F)CF; activation energy 2.40 ± 0.02 eV; reaction energy -0.39 ± 0.02 eV  (addition)
5. FC/C=C\CF; activation energy 2.49 ± 0.02 eV; reaction energy -0.24 ± 0.02 eV  (addition)

C=C(C)CCl.C=P(C)(C)C
1. C/C(=C/Cl)CP(C)(C)(C)C; activation energy 0.97 ± 0.03 eV; reaction energy 0.09 ± 0.03 eV  (addition)
2. C=C(CCl)CP(C)(C)(C)C; activation energy 1.31 ± 0.03 eV; reaction energy 0.21 ± 0.03 eV  (addition)
3. C/C(=C\P(C)(C)(C)C)CCl; activation energy 1.51 ± 0.03 eV; reaction energy 0.23 ± 0.03 eV  (addition)
4. C=C(CCl)CC[PH](C)(C)C; activation energy 1.78 ± 0.03 eV; reaction energy 0.36 ± 0.03 eV  (addition)

C/C=C/S.O=P(O)(O)O
1. CCC(S)OP(=O)(O)O; activation energy 1.10 ± 0.03 eV; reaction energy -0.62 ± 0.03 eV  (addition)
2. C/C=C(/S)P(O)(O)(O)O; activation energy 2.37 ± 0.03 eV; reaction energy 0.89 ± 0.03 eV  (addition)
3. CC1SC1P(O)(O)(O)O; activation energy 2.58 ± 0.03 eV; reaction energy 0.81 ± 0.03 eV

C=C(C)B(O)O.c1ccncc1
1. C[C@@]1(B(O)O)C[C@H]2C=C[C@@H]1C=N2; activation energy 1.34 ± 0.04 eV; reaction energy -0.04 ± 0.04 eV  ([4+2] cycloaddition)
2. C[C@@]1(B(O)O)C[C@@H]2C=C[C@H]1N=C2; activation energy 1.37 ± 0.04 eV; reaction energy -0.03 ± 0.04 eV  ([4+2] cycloaddition)
3. C=C(C)B(O)OC1C=CC=CN1; activation energy 1.66 ± 0.04 eV; reaction energy 0.63 ± 0.04 eV  (addition)
4. CC1(B(O)O)CC2C=CN1C=C2; activation energy 1.91 ± 0.04 eV; reaction energy 0.96 ± 0.04 eV  ([4+2] cycloaddition)
5. C=C(CC1C=NC=CC1)B(O)O; activation energy 2.24 ± 0.04 eV; reaction energy 0.52 ± 0.04 eV  (addition)
6. C=C(CC1CC=CC=N1)B(O)O; activation energy 2.25 ± 0.04 eV; reaction energy 0.11 ± 0.04 eV  (addition)
7. C=C(CC1C=CN=CC1)B(O)O; activation energy 2.31 ± 0.04 eV; reaction energy 0.40 ± 0.04 eV  (addition)
8. C=C(CC1C=CCN=C1)B(O)O; activation energy 3.16 ± 0.04 eV; reaction energy 0.46 ± 0.04 eV  (addition)
9. C/C(=C/N1C=CCC=C1)B(O)O; activation energy 3.65 ± 0.04 eV; reaction energy 0.34 ± 0.04 eV  (addition)

C#CCC(=O)[C@@H]1C[C@]1(C)F
1. C[C@]1(F)C[C@H]1c1ccco1; activation energy 2.60 ± 0.03 eV; reaction energy -1.23 ± 0.03 eV
2. C#CC/C(O)=C\CC(=C)F; activation energy 2.62 ± 0.03 eV; reaction energy 0.23 ± 0.03 eV
3. C[C@]1(F)C[C@H]1[C@@H]1C=C=CO1; activation energy 2.92 ± 0.03 eV; reaction energy 1.84 ± 0.03 eV
4. C#CCC(=O)C1CC1=C.F; activation energy 2.99 ± 0.03 eV; reaction energy 1.06 ± 0.03 eV  (loss of hydrogen fluoride)
5. C=C=C.CC1(F)CC1=C=O; activation energy 3.10 ± 0.03 eV; reaction energy 1.60 ± 0.03 eV
6. C#CCC(=O)C1C=C1C.F; activation energy 3.32 ± 0.03 eV; reaction energy 1.45 ± 0.03 eV  (loss of hydrogen fluoride)
7. C=C1CC(=O)[C@@H]2[C@H]1[C@]2(C)F; activation energy 3.58 ± 0.03 eV; reaction energy -1.44 ± 0.03 eV